Substituent effects on [R]CN=C=O with hydrogen cyanide (addition), computed (gas phase, electronic energies; relative to separate molecules; lowest routes found; machine-learned potential, ±0.03 eV)

R = carbamoyl: C#N.NC(=O)CN=C=O → C=NC(=O)/N=C/C(N)=O

barrier, eV
C#N.O=C=NCCCO → C=NC(=O)/N=C/CCO: 1.88
C#N.NC(=O)CN=C=O → C=NC(=O)/N=C/C(N)=O: 1.93
C#N.O=C=NC[SiH3] → C=NC(=O)/N=C/[SiH3]: 1.97
C#N.CC(=O)CCN=C=O → C=NC(=O)/N=C/CC(C)=O: 1.97
C#N.C=CCCN=C=O → C=CC/C=N/C(=O)N=C: 2.02
C#N.NCCN=C=O → C=NC(=O)/N=C/CN: 2.04
C#N.CN=C=O → C=NC(=O)N=C: 2.07
C#N.O=C=NCC1CC1 → C=NC(=O)/N=C/C1CC1: 2.07
C#N.O=C=NCCCl → C=NC(=O)/N=C/CCl: 2.09
C#N.O=C=NCC(F)F → C=NC(=O)/N=C/C(F)F: 2.11